Calculated reactions, lowest barriers found (gas phase, electronic energies; products apart; ±0.8 kcal/mol)

CC[C@@](F)(C[C@H](N)S)ONC

| product | reaction energy (kcal/mol) | barrier (kcal/mol) |
|---|---|---|
| CCC(F)(CC=N)ONC.S | 17 | 40 |
| C/C=C(/CC(N)S)ONC.F | 21 | 48 |
| CCC(F)(/C=C\N)ONC.S | 18 | 49 |
| C=N.CC[C@@](O)(F)C[C@H](N)S | -23 | 57 |
| CCC(F)(/C=C\S)ONC.N | 17 | 69 |
| CCC(F)(/C=C/S)ONC.N | 17 | 75 |